Calculated reactions, lowest barriers found (gas phase, no zero-point energy; products apart; closed-shell steps only; machine-learned potential, ±0.02 eV)

reaction, barrier, reaction energy (eV)
C#C[C@@H](NC)[C@](N)(CF)NO -> C=C=CNC.N=C(CF)NO | 2.14 | 0.57
C#C[C@@H](NC)[C@](N)(CF)NO -> C#C[C@@H](NC)[C@]([NH3+])(CF)[N-]O | 2.19 | 2.01
C#C[C@@H](NC)[C@](N)(CF)NO -> C=C=CC(N)(CF)NO.C=N | 2.22 | 0.73
O=CCSC(=O)F -> OC1(F)OC=CS1 | 2.18 | 0.47
O=CCSC(=O)F -> FC(=S)OC1CO1 | 2.72 | 1.65
O=CCSC(=O)F -> O=C(F)S/C=C/O | 2.82 | 0.28
O=CCSC(=O)F -> O=C1CS1.O=CF | 2.86 | 1.14
O=CCSC(=O)F -> O=C1CSC(F)O1 | 2.88 | -0.25
O=CCSC(=O)F -> F.O=C1CSC1=O | 3.10 | 0.52
O=CCSC(=O)F -> O=CCOC(F)=S | 3.14 | 0.84
O=CCSC(=O)F -> O=C(F)SC1CO1 | 3.26 | 1.02
O=CCSC(=O)F -> C=C=O.OC(F)=S | 3.35 | 1.25
CC(=O)CC(O)(O)Br -> Br.CC(=O)CC(=O)O | 0.50 | 0.03
CC(=O)CC(O)(O)Br -> Br.CC(=O)C=C(O)O | 0.81 | 0.35
CC(=O)CC(O)(O)Br -> C=C(C)O.O=C(O)Br | 1.60 | 0.79
CC(=O)CC(O)(O)Br -> CC(=O)CC(=O)Br.O | 2.10 | 0.43